Isomers by computed energy, kJ/mol (electronic energies, gas phase; best shapes found; from a machine-learned potential)

CC(=O)C/N=C/CCO < O=CCC/N=C/CCO < OC/C=C\N=C\CCO < OCC/C=N/CC1CO1 < OC/C=C/NCC1CO1
0, 16 ± 3, 59 ± 3, 117 ± 3, 125 ± 3

---

C=N/N=C(/C)C#N < C=NNC(=C)C#N ≈ C=C(C#N)/N=N/C < C[C]/N=N/CC#N
0, 28 ± 2, 28 ± 2, 113 ± 2

---

N=CNCC(N)=O < N/C=N/CC(N)=O < N=C(O)C/N=C/N < N[C@@H]1C=N[C@@H](N)O1
0, 3 ± 2, 54 ± 2, 87 ± 2

---

CC(=O)NC1C=COC=C1 < CC1=N[C@@H]2C=COC[C@@H]2O1 < CC(=N)OC1C=CC=CO1 < C=C(O)NC1C=COC=C1
0, 19 ± 3, 56 ± 3, 104 ± 3

---

C[Si](C)(C)C/N=C\c1ccco1 < C=N/C=C1/OC=CC1[Si](C)(C)C < C[Si](C)(C)/C=N/C=C1\CC=CO1
0, 51 ± 4, 61 ± 4

---

C/[O+]=C1/CCC(C)O1 < C/[O+]=C1/CCCCO1 < C=CCC/C(O)=[O+]/C < COC1(O)C[CH+]CC1
0, 12 ± 1, 71 ± 1, 211 ± 1